Computed activation energies (gas phase, no zero-point energy; closed-shell steps only)

Start: BCCN(C)NS
* BCC[NH+](C)N[S-], barrier 120 ± 2 kJ/mol  ([1,3] hydrogen shift)

* * *

Start: CC[C@@H](CC#N)O[C@@H](C)F
* C/C=C\CC#N.CC(O)F, barrier 306 ± 3 kJ/mol
* CC[C@@H](C=C=N)O[C@@H](C)F, barrier 394 ± 3 kJ/mol
* C=C.CCF.N#CCC=O, barrier 424 ± 3 kJ/mol

* * *

Start: C=C(F)CC(=N)C#CCO
* C=C(F)C1C(=N)/C1=C\CO, barrier 324 ± 9 kJ/mol
* NC1=C=C(CO)C=C(F)C1, barrier 328 ± 3 kJ/mol
* C#CC(=N)CC(=C)F.C=O, barrier 338 ± 3 kJ/mol  (loss of formaldehyde)
* C=C(F)CC1=NC/1=C/CO, barrier 381 ± 3 kJ/mol
* C#CCO.C=C(F)CC#N, barrier 412 ± 3 kJ/mol
* C=C(C)F.N#CC#CCO, barrier 424 ± 3 kJ/mol